Calculated relative energies of isomers, eV (gas phase, electronic energies; best shapes found; ±0.03 eV)

isomer,energy
O=C1C(F)=NC1Cl,0.00
O=C1C=NC1(F)Cl,0.13
O=C=C(F)/N=C/Cl,0.45
FC1=N[C@@]12O[C@@H]2Cl,2.09

---

isomer,energy
CC1(F)SC(=S)C/C1=C\O,0.00
C/C(F)=C1\CC(=S)SC1O,0.10
C/C(F)=C1\C=C(S)SC1O,0.30
C/C(F)=C(/C=O)CC(=S)S,0.31
C/C(F)=C(\CC=S)C(O)=S,0.54
C=C(F)/C(=C/O)CC(=S)S,0.71
C/C(F)=C1\C[C@@]2(S)O[C@@H]1S2,1.32
C=C(F)[C@@]12C[C@]1(S)S[C@@H]2O,1.55

---

isomer,energy
CC1(C)CCCC1Cl,0.00
C=CC(Cl)C(C)(C)C,0.73
C[C@@H]1CC(C)(C)[C@@H]1Cl,0.77
C/C=C(/Cl)C(C)(C)C,0.87

---

isomer,energy
CN=C=C(S)SC(N)=O,0.00
CN=C=C1SC(N)(O)S1,1.06
CN=C=C([S-])SC(=[NH2+])O,1.25